Calculated reactions, lowest barriers found (electronic energies, gas phase; reactants and products apart; closed-shell steps only; machine-learned potential)

# C=COC(N)O.N#CC1(F)C=N1
1. N#C[C@H](C[C@H]1N=C1F)O[C@H](N)O; ΔE = -24 ± 1 kcal/mol, barrier 34 ± 1 kcal/mol


# FP1=[O+]CCC=1[S-]
1. FP1OCC=C1S; ΔE = -2 ± 1 kcal/mol, barrier 61 ± 1 kcal/mol
2. FC12CCOP1S2; ΔE = 10 ± 1 kcal/mol, barrier 62 ± 1 kcal/mol
3. C1=C2SP2OC1.F; ΔE = 58 ± 1 kcal/mol, barrier 66 ± 1 kcal/mol
4. FP1[O+]=CCC1[S-]; ΔE = 47 ± 2 kcal/mol, barrier 69 ± 1 kcal/mol
5. O=CC/C(S)=P\F; ΔE = 24 ± 1 kcal/mol, barrier 70 ± 2 kcal/mol
6. OC/C=C1/SP1F; ΔE = 20 ± 1 kcal/mol, barrier 72 ± 1 kcal/mol
7. C=CC([S-])=P(=[OH+])F; ΔE = 3 ± 1 kcal/mol, barrier 75 ± 1 kcal/mol


# CCO[C@]1(C#N)C[C@H]1O
1. CCOC(=C=N)CC=O; ΔE = 11 ± 1 kcal/mol, barrier 38 ± 1 kcal/mol
2. CCOC(C)(C#N)C=O; ΔE = -16 ± 1 kcal/mol, barrier 70 ± 2 kcal/mol
3. C=C.N#C[C@@]1(O)C[C@H]1O; ΔE = 21 ± 1 kcal/mol, barrier 70 ± 1 kcal/mol
4. CCOC1(C#N)C=C1.O; ΔE = 33 ± 1 kcal/mol, barrier 77 ± 1 kcal/mol


# CN1CNC1(C)N
1. CC(=N)N(C)CN; ΔE = -18 ± 1 kcal/mol, barrier 46 ± 1 kcal/mol
2. C=NC.CC(=N)N; ΔE = -1 ± 1 kcal/mol, barrier 47 ± 1 kcal/mol
3. C/N=C(\C)N.C=N; ΔE = 4 ± 1 kcal/mol, barrier 51 ± 1 kcal/mol
4. [CH2-]C1([NH3+])NCN1C; ΔE = 64 ± 1 kcal/mol, barrier 71 ± 1 kcal/mol


# N#CC(=S)C1CN1
1. C=[NH+]/C=C(\[S-])C#N; ΔE = -4 ± 1 kcal/mol, barrier 33 ± 1 kcal/mol
2. C=[NH+]/C=C(/[S-])C#N; ΔE = 0 ± 1 kcal/mol, barrier 37 ± 1 kcal/mol
3. N#C/C(S)=C/C=N; ΔE = -16 ± 1 kcal/mol, barrier 44 ± 2 kcal/mol
4. N#C/C(S)=C1/CN1; ΔE = 10 ± 1 kcal/mol, barrier 66 ± 1 kcal/mol
5. C1=NC1.N=C=C=S; ΔE = 73 ± 2 kcal/mol, barrier 74 ± 1 kcal/mol
6. N=C1C(=S)C2CN12; ΔE = 19 ± 1 kcal/mol, barrier 87 ± 1 kcal/mol


# S=C=C=C1CC=CN1
1. SC#Cc1ccc[nH]1; ΔE = -8 ± 1 kcal/mol, barrier 45 ± 1 kcal/mol
2. S=C=C1[C@@H]2C=CN[C@H]12; ΔE = 20 ± 1 kcal/mol, barrier 46 ± 1 kcal/mol
3. S=C=CC1=NC=CC1; ΔE = -7 ± 1 kcal/mol, barrier 47 ± 1 kcal/mol


# ClC1=CCS[C]1
1. C=CC(Cl)=C=S; ΔE = -15 ± 1 kcal/mol, barrier 20 ± 1 kcal/mol
2. Clc1[c-][sH+]cc1; ΔE = 26 ± 1 kcal/mol, barrier 41 ± 1 kcal/mol


# CC1(N=S)NO1.F[C@H]1O[C@@H]2P[C@H]12
1. CC1=NS[PH]2(ON1)C1OC(F)C12; ΔE = -55 ± 1 kcal/mol, barrier 4 ± 1 kcal/mol
2. C[C@]1(/[N+]([S-])=P\[C@@H]2C[C@@H](F)O2)NO1; ΔE = -44 ± 2 kcal/mol, barrier 37 ± 2 kcal/mol


# NCC=C1CC(Cl)C1
1. Cl.NC/C=C1\C=CC1; ΔE = 22 ± 1 kcal/mol, barrier 61 ± 1 kcal/mol
2. C=C1CC(Cl)C1.C=N; ΔE = 23 ± 1 kcal/mol, barrier 77 ± 2 kcal/mol


# C[C@H]1CC2=NN(N[SiH3])[C@@]21C
1. CC1=C(/N=N/N[SiH3])CC1C; ΔE = -41 ± 1 kcal/mol, barrier 12 ± 1 kcal/mol
2. C/C(=N/N[SiH3])C(C)CC#N; ΔE = -74 ± 1 kcal/mol, barrier 15 ± 2 kcal/mol


# OCBC1=CS1
1. OCB1C=CS1; ΔE = -39 ± 1 kcal/mol, barrier 14 ± 1 kcal/mol
2. B=C(C=S)CO; ΔE = -6 ± 1 kcal/mol, barrier 15 ± 1 kcal/mol
3. OCBC=C=S; ΔE = -32 ± 1 kcal/mol, barrier 19 ± 1 kcal/mol


# CC/C(N)=C/C1=CCC1C
1. C=CC(=C/C)/C=C(\N)CC; ΔE = -7 ± 1 kcal/mol, barrier 37 ± 1 kcal/mol
2. C=CC(/C=C(\N)CC)=C\C; ΔE = -4 ± 1 kcal/mol, barrier 41 ± 1 kcal/mol
3. CCCC=C=CC(=N)CC; ΔE = 7 ± 1 kcal/mol, barrier 64 ± 1 kcal/mol